Lowest calculated barriers found (gas phase, no zero-point energy; products apart; closed-shell steps only)

reaction, barrier, reaction energy (kJ/mol)
N=NC1CCCC1 -> C1=CCCC1.N#N.[H][H] | 175 ± 2 | -72 ± 2
N=NC1CCCC1 -> NN=C1CCCC1 | 283 ± 2 | -33 ± 2
C#CC(N)CC=N -> C=CNC=C=CN | 187 ± 2 | 11 ± 2
C#CC(N)CC=N -> C=C1N=CCC1N | 315 ± 9 | -129 ± 2
C#CC(N)CC=N -> C#CC=N.CC=N | 448 ± 2 | 82 ± 2
C#CC(N)CC=N -> N[C@H]1C[C@H]2[C@@H]3[C@@H]1N32 | 470 ± 2 | -14 ± 2
NC1(C(=S)Cl)COC1 -> C=[O+]C/C(N)=C(\[S-])Cl | 133 ± 9 | 121 ± 9
NC1(C(=S)Cl)COC1 -> Cl.S=C1NC12COC2 | 196 ± 2 | 141 ± 2
NC1(C(=S)Cl)COC1 -> C=O.NC1=C(Cl)SC1 | 233 ± 2 | 45 ± 2
NC1(C(=S)Cl)COC1 -> C=C(N)C(=S)Cl.C=O | 237 ± 2 | 9 ± 2
NC1(C(=S)Cl)COC1 -> N.S=C(Cl)C1=COC1 | 297 ± 2 | 47 ± 2
CC[C@H](C)[C@@H]1ON1CC -> C/C=N/[C@@H](O)[C@@H](C)CC | 199 ± 3 | -178 ± 3
CC[C@H](C)[C@@H]1ON1CC -> C/C=N\[C@@H](O)[C@@H](C)CC | 227 ± 3 | -161 ± 3
CC[C@H](C)[C@@H]1ON1CC -> CC/C(C)=C/N(O)CC | 284 ± 3 | -13 ± 3
CC[C@H](C)[C@@H]1ON1CC -> CCNO/C=C(/C)CC | 333 ± 3 | 5 ± 3
C=C=C(/C=N/C)CCl -> C#C/C(=C\NC)CCl | 186 ± 3 | 8 ± 2
C=C=C(/C=N/C)CCl -> C#CC(=C)/C=N/C.Cl | 221 ± 2 | 88 ± 2
C=C=C(/C=N/C)CCl -> C=NC1C(C)=C1CCl | 270 ± 2 | 72 ± 2
C[C@@H]1O[C@H](Cl)O1 -> CC=O.O=CCl | 157 ± 2 | -21 ± 2
CCN(/C=C(/O)Cl)C(C)O -> CC/N=C/C(O)Cl.CC=O | 150 ± 3 | 6 ± 3
CCN(/C=C(/O)Cl)C(C)O -> CC=O.CCN/C=C(/O)Cl | 167 ± 3 | 42 ± 3
CCN(/C=C(/O)Cl)C(C)O -> CCN(C=C=O)C(C)O.Cl | 211 ± 3 | 50 ± 3
CCN(/C=C(/O)Cl)C(C)O -> C=CN(/C=C(/O)Cl)CC.O | 221 ± 3 | 56 ± 3
CCN(/C=C(/O)Cl)C(C)O -> C=CO.CC/N=C/C(O)Cl | 241 ± 3 | 44 ± 3
CCN(/C=C(/O)Cl)C(C)O -> C=CO.CC/N=C\C(O)Cl | 251 ± 3 | 78 ± 3
CCN(/C=C(/O)Cl)C(C)O -> CCN1C[C@](O)(Cl)O[C@H]1C | 284 ± 3 | -84 ± 3
CCN(/C=C(/O)Cl)C(C)O -> C=C.CC(O)N/C=C(/O)Cl | 306 ± 3 | 79 ± 3
CCN(/C=C(/O)Cl)C(C)O -> C=CO.CCN/C=C(/O)Cl | 323 ± 3 | 80 ± 3
FC1CCCCC1 -> C1=CCCCC1.F | 258 ± 2 | 65 ± 2
FC1CCCCC1 -> C1C[C@H]2C[C@H]2C1.F | 343 ± 2 | 107 ± 2
FC1CCCCC1 -> FCC1CCCC1 | 379 ± 2 | 37 ± 2
FC1CCCCC1 -> C=CCCCCF | 416 ± 9 | 105 ± 2
C=C(CBr)COC(=C)C -> C=C(CBr)CCC(C)=O | 133 ± 3 | -79 ± 3
C=C(CBr)COC(=C)C -> CC1(C)C/C(=C/Br)CO1 | 241 ± 3 | -65 ± 3
C=C(CBr)COC(=C)C -> C#CC.C=C(CO)CBr | 358 ± 3 | 143 ± 3
C=C(CBr)COC(=C)C -> CC1=CC(C)(CBr)CO1 | 379 ± 3 | -85 ± 3
C=C/C(C)=[NH+]\[BH2-]O -> C=C/C(C)=N\BO.[H][H] | 194 ± 2 | 2 ± 2
C=C/C(C)=[NH+]\[BH2-]O -> CC1=[N+]([BH2-]O)C1C | 431 ± 2 | 112 ± 2
C=C/C(C)=[NH+]\[BH2-]O -> BO.CC1=NC1C | 432 ± 2 | 147 ± 2
C=C/C(C)=[NH+]\[BH2-]O -> BO.C.C=CC#N | 462 ± 2 | 86 ± 2
CCN(O)C(C)(C)C(=O)Br -> CCN=C(C)C.O=C(O)Br | 227 ± 3 | -102 ± 3
CCN(O)C(C)(C)C(=O)Br -> CCN1OC(O)(Br)C1(C)C | 229 ± 3 | 62 ± 3
CCN(O)C(C)(C)C(=O)Br -> C/C=N/C(C)(C)C(=O)Br.O | 254 ± 3 | -104 ± 3
CCN(O)C(C)(C)C(=O)Br -> CC1(C)N(O)CCC1(O)Br | 350 ± 3 | 2 ± 3
CS[C@@H]1CC[C@@H](F)CC1 -> CSC1CC=CCC1.F | 270 ± 3 | 63 ± 3
CS[C@@H]1CC[C@@H](F)CC1 -> CS.FC1CC=CCC1 | 309 ± 3 | 97 ± 3
CS[C@@H]1CC[C@@H](F)CC1 -> CSC[C@H]1CC[C@H](F)C1 | 427 ± 9 | 26 ± 3